Easiest reactions found, calculated (electronic energies, gas phase; reactants and products apart; closed-shell steps only; machine-learned potential)

reaction, barrier, reaction energy (kJ/mol)
CC(=C=C=O)OC=O>>CC(=O)C(=C=O)C=O,79 ± 2,-92 ± 1
CC(=C=C=O)OC=O>>CC#CC(=O)OC=O,129 ± 1,-13 ± 1
CC(=C=C=O)OC=O>>CC#CC=O.O=C=O,199 ± 1,-59 ± 1
CC(=C=C=O)OC=O>>C=C=C=C=O.O=CO,206 ± 2,100 ± 1
CC(=C=C=O)OC=O>>CC(=O)C#COC=O,239 ± 2,64 ± 1
[SiH3]COC1=CCC1>>C=CC(=C)OC[SiH3],156 ± 2,-36 ± 2
[SiH3]COC1=CCC1>>C1O[C@@H]2CC[C@H]2[SiH2]1,229 ± 2,-25 ± 2
[SiH3]COC1=CCC1>>C[SiH2]OC1=CCC1,259 ± 2,-192 ± 2
[SiH3]COC1=CCC1>>C=[SiH2].OC1=CCC1,304 ± 2,126 ± 2
[SiH3]COC1=CCC1>>C#COC[SiH3].C=C,348 ± 9,195 ± 2
FC1=C(SS)NNS1>>N=[NH+]/C(SS)=C(/F)[S-],58 ± 2,-39 ± 2
FC1=C(SS)NNS1>>FC1S[N-][NH+]=C1SS,216 ± 2,-43 ± 2
C1=CN=CCC1.NC#CS>>NC(=C=S)C1CCC=CN1,12 ± 3,-142 ± 3
C1=CN=CCC1.NC#CS>>N=C=C(S)C1CCC=CN1,60 ± 3,-145 ± 3
C1=CN=CCC1.NC#CS>>NC(=C=[SH+])C1CCC=C[N-]1,73 ± 3,63 ± 9
C1=CN=CCC1.NC#CS>>NC(=C=S)C1CCC=NC1,77 ± 3,-144 ± 3
C1=CN=CCC1.NC#CS>>NC1=C(S)[C@@H]2CC[C@H]1C=N2,93 ± 3,-254 ± 3
C1=CN=CCC1.NC#CS>>NC(=C=S)N1C=CCCC1,97 ± 3,-124 ± 3
C1=CN=CCC1.NC#CS>>N=C=C(S)C1CCCC=N1,126 ± 3,-148 ± 3
C[C@@H]1OC[C@H]2C[C@H]2N1C>>CC1=CCOC(C)N1C,303 ± 9,-59 ± 3
C[C@@H]1OC[C@H]2C[C@H]2N1C>>C[C@@H]1[OH+]C[C-]2C[C@H]2N1C,402 ± 3,399 ± 3
CC(=O)COP.O=C(O)C1=CN1>>CC(O)(COP)OC(=O)C1=CN1,37 ± 4,-45 ± 4
CC(=O)COP.O=C(O)C1=CN1>>CC(=O)COPO.O=CC1=CN1,226 ± 4,-25 ± 4
COC(C)/C=C(/C)S>>C/C=C/C(C)=S.CO,114 ± 2,46 ± 2
COC(C)/C=C(/C)S>>C/C=C/C(C)S.C=O,211 ± 2,55 ± 2
COC(C)/C=C(/C)S>>COC(C)CC(C)=S,219 ± 2,-10 ± 2
COC(C)/C=C(/C)S>>C.CO/C=C/C(C)=S,245 ± 2,45 ± 2
COC(C)/C=C(/C)S>>C.CO/C=C\C(C)=S,280 ± 2,59 ± 2
COC(C)/C=C(/C)S>>C=C/C=C(/C)S.CO,287 ± 2,65 ± 2
C=C(C)N/C=C(\C)C(C)C>>CC(C)=N/C=C(\C)C(C)C,264 ± 3,-20 ± 3